Easiest reactions found, calculated (gas phase, electronic energies; reactants and products apart; closed-shell steps only)

{
 "reactant": "CCN1[C@@H](C)NO[C@H]1O",
 "reactions_kcal_mol": [
  {
   "product": "CCN(C=O)C(C)NO",
   "reaction_energy": -5.5,
   "barrier": 35.9,
   "error": 0.7
  },
  {
   "product": "CCNC(C)NOC=O",
   "reaction_energy": -2.7,
   "barrier": 41.5,
   "error": 0.6
  },
  {
   "product": "CCN(C(C)=N)C(O)O",
   "reaction_energy": -41.9,
   "barrier": 69.2,
   "error": 0.6
  }
 ]
}

{
 "reactant": "C[C@H](O)[C@@H](C)N(C)C",
 "reactions_kcal_mol": [
  {
   "product": "C=CC(C)N(C)C.O",
   "reaction_energy": 16.0,
   "barrier": 72.9,
   "error": 0.6,
   "type": "loss of water"
  },
  {
   "product": "C/C=C(/C)N(C)C.O",
   "reaction_energy": 12.8,
   "barrier": 77.8,
   "error": 0.6,
   "type": "loss of water"
  },
  {
   "product": "CC=O.CCN(C)C",
   "reaction_energy": 15.1,
   "barrier": 91.6,
   "error": 0.6,
   "type": "loss of acetaldehyde"
  },
  {
   "product": "C.CC(C=O)N(C)C",
   "reaction_energy": 12.7,
   "barrier": 94.2,
   "error": 0.6,
   "type": "loss of methane"
  },
  {
   "product": "C.C/C(=C\\O)N(C)C",
   "reaction_energy": 19.4,
   "barrier": 115.7,
   "error": 0.6,
   "type": "loss of methane"
  }
 ]
}

{
 "reactant": "ClC1CBN1",
 "reactions_kcal_mol": [
  {
   "product": "Cl[BH-]1CC=[NH+]1",
   "reaction_energy": -7.1,
   "barrier": 28.0,
   "error": 0.4
  },
  {
   "product": "B=N.C=CCl",
   "reaction_energy": 26.5,
   "barrier": 54.0,
   "error": 0.3,
   "type": "retro-[2+2] cycloaddition"
  },
  {
   "product": "ClC1=[NH+][BH2-]C1",
   "reaction_energy": 22.1,
   "barrier": 65.2,
   "error": 0.3,
   "type": "hydrogen shift"
  },
  {
   "product": "B=NC(C)Cl",
   "reaction_energy": 3.2,
   "barrier": 93.6,
   "error": 0.4
  }
 ]
}

{
 "reactant": "C/C=C1/SNC1(C)/C=N\\C",
 "reactions_kcal_mol": [
  {
   "product": "C=C(/C=N\\C)/C(=C\\C)SN",
   "reaction_energy": -7.2,
   "barrier": 65.0,
   "error": 0.7
  },
  {
   "product": "CC[C@]12SN1[C@@]2(C)/C=N\\C",
   "reaction_energy": 13.2,
   "barrier": 87.8,
   "error": 0.7
  }
 ]
}

{
 "reactant": "C=C=CC(C)(SC)SO",
 "reactions_kcal_mol": [
  {
   "product": "C=C/C=C(\\C)SO.C=S",
   "reaction_energy": 12.5,
   "barrier": 43.9,
   "error": 0.6
  },
  {
   "product": "C=C=CC(=C)SC.OS",
   "reaction_energy": 27.6,
   "barrier": 55.0,
   "error": 0.6
  },
  {
   "product": "CSC1(C)C=C(C)OS1",
   "reaction_energy": -27.7,
   "barrier": 57.7,
   "error": 0.6
  },
  {
   "product": "C=C=CC(C)(SC)[SH]=O",
   "reaction_energy": 13.6,
   "barrier": 59.3,
   "error": 0.7,
   "type": "[1,2] hydrogen shift"
  },
  {
   "product": "C#C/C=C(\\C)SC.OS",
   "reaction_energy": 25.5,
   "barrier": 61.0,
   "error": 0.6
  },
  {
   "product": "C#CC.C=C(SC)SO",
   "reaction_energy": 24.8,
   "barrier": 61.2,
   "error": 0.7
  },
  {
   "product": "C=C=C=C(C)SC.OS",
   "reaction_energy": 31.1,
   "barrier": 62.4,
   "error": 0.6
  }
 ]
}

{
 "reactant": "CNC(C)CP(O)OC",
 "reactions_kcal_mol": [
  {
   "product": "CC1CP([O-])[NH+]1C.CO",
   "reaction_energy": 33.1,
   "barrier": 42.3,
   "error": 0.6,
   "type": "loss of methanol"
  },
  {
   "product": "C/C=C/P(O)OC.CN",
   "reaction_energy": 22.6,
   "barrier": 63.7,
   "error": 0.6,
   "type": "loss of methylamine"
  },
  {
   "product": "CNC(C)/C=P/OC.O",
   "reaction_energy": 43.3,
   "barrier": 73.4,
   "error": 0.7,
   "type": "loss of water"
  },
  {
   "product": "C=CCP(O)OC.CN",
   "reaction_energy": 23.9,
   "barrier": 74.2,
   "error": 0.6,
   "type": "loss of methylamine"
  },
  {
   "product": "C.C/N=C/CP(O)OC",
   "reaction_energy": 14.4,
   "barrier": 87.7,
   "error": 2.1,
   "type": "loss of methane"
  },
  {
   "product": "C.C/N=C\\CP(O)OC",
   "reaction_energy": 19.4,
   "barrier": 88.3,
   "error": 2.1,
   "type": "loss of methane"
  },
  {
   "product": "C/C=N/C.COP(C)O",
   "reaction_energy": 17.4,
   "barrier": 103.4,
   "error": 0.6
  }
 ]
}

{
 "reactant": "COC(CS)C(C)(C)F",
 "reactions_kcal_mol": [
  {
   "product": "C=C(C)C(CS)OC.F",
   "reaction_energy": 16.6,
   "barrier": 56.9,
   "error": 0.6,
   "type": "loss of hydrogen fluoride"
  },
  {
   "product": "CSCC(O)C(C)(C)F",
   "reaction_energy": -10.5,
   "barrier": 80.2,
   "error": 0.6
  },
  {
   "product": "C=S.COCC(C)(C)F",
   "reaction_energy": 28.1,
   "barrier": 81.0,
   "error": 0.6
  },
  {
   "product": "C.CC(C)(F)C(=O)CS",
   "reaction_energy": -3.5,
   "barrier": 90.1,
   "error": 2.1,
   "type": "loss of methane"
  },
  {
   "product": "C.C=C(C)F.O=CCS",
   "reaction_energy": 26.9,
   "barrier": 100.4,
   "error": 0.6
  }
 ]
}

{
 "reactant": "O=C1C=CN=N1.OC/C=C/CS",
 "reactions_kcal_mol": [
  {
   "product": "OC1(OC/C=C/CS)C=CN=N1",
   "reaction_energy": -11.6,
   "barrier": 34.1,
   "error": 0.8,
   "type": "addition"
  }
 ]
}

{
 "reactant": "CC[C@](C)(CO)[C@](C)(Cl)CS",
 "reactions_kcal_mol": [
  {
   "product": "C=C(CS)C(C)(CC)CO.Cl",
   "reaction_energy": 16.1,
   "barrier": 44.6,
   "error": 0.8,
   "type": "loss of hydrogen chloride"
  },
  {
   "product": "C=S.CC[C@](C)(CO)[C@H](C)Cl",
   "reaction_energy": 24.3,
   "barrier": 83.8,
   "error": 0.8
  },
  {
   "product": "C=O.CC[C@@H](C)[C@](C)(Cl)CS",
   "reaction_energy": 13.8,
   "barrier": 92.3,
   "error": 0.8,
   "type": "loss of formaldehyde"
  }
 ]
}

{
 "reactant": "C/N=N/C(C)Br.O=C=CSC=S",
 "reactions_kcal_mol": [
  {
   "product": "C=[N+]([N-]C(C)Br)C(=O)CSC=S",
   "reaction_energy": -11.4,
   "barrier": 37.4,
   "error": 0.9,
   "type": "addition"
  },
  {
   "product": "C=NN([C@H](C)Br)[C@H](C=O)SC=S",
   "reaction_energy": -15.8,
   "barrier": 50.7,
   "error": 0.8,
   "type": "addition"
  },
  {
   "product": "CC(Br)/N=N/CC(=O)CSC=S",
   "reaction_energy": -26.9,
   "barrier": 63.4,
   "error": 0.8,
   "type": "addition"
  }
 ]
}

{
 "reactant": "O=C(Cl)C1(F)C=CC1",
 "reactions_kcal_mol": [
  {
   "product": "C=C/C=C(/F)C(=O)Cl",
   "reaction_energy": -9.6,
   "barrier": 30.2,
   "error": 0.6,
   "type": "ring opening"
  },
  {
   "product": "O=C(Cl)C1=CC(F)C1",
   "reaction_energy": -4.2,
   "barrier": 63.0,
   "error": 0.6,
   "type": "[1,3] shift of a group"
  },
  {
   "product": "FC1(Cl)C=CC1.[C-]#[O+]",
   "reaction_energy": 6.8,
   "barrier": 71.2,
   "error": 0.6,
   "type": "loss of carbon monoxide"
  },
  {
   "product": "O[C@]1(Cl)[C@@H]2C=C[C@@]21F",
   "reaction_energy": 41.3,
   "barrier": 73.3,
   "error": 0.6
  },
  {
   "product": "O=C1C=CCC1(F)Cl",
   "reaction_energy": -22.1,
   "barrier": 80.6,
   "error": 0.6
  }
 ]
}

{
 "reactant": "CO/C(CN)=N/CN",
 "reactions_kcal_mol": [
  {
   "product": "CN(CN)C(=O)CN",
   "reaction_energy": -20.1,
   "barrier": 56.9,
   "error": 0.6,
   "type": "[1,3] shift of a group"
  },
  {
   "product": "C=C(/N=C/N)OC.N",
   "reaction_energy": 5.2,
   "barrier": 72.0,
   "error": 0.6,
   "type": "loss of ammonia"
  },
  {
   "product": "C=N.CO.[C-]#[N+]CN",
   "reaction_energy": 48.7,
   "barrier": 84.3,
   "error": 0.6
  }
 ]
}